Isomers by computed energy, kJ/mol (electronic energies, gas phase; best shapes found)

C=C1C=CCC(CC)S1  0
C=C/C=C\[C@H]1[C@@H](C)[C@@H]1S  123 ± 3
C=C=C/C=C/C(S)CC  140 ± 3
C#C/C=C\CC(S)CC  150 ± 3

---

C[C@H]1COC[C@@]1(C)P  0
CC1(C)PC1(C)CO  12 ± 2
C=C(C)C(C)(P)CO  28 ± 2
CC1(P)COC1(C)C  49 ± 2

---

C[C@@H]1S[C@]2(C)CN[C@]12S  0
C=C1CN[C@]1(S)[C@H](C)S  34 ± 3
C=C1C[NH2+][C@]1([S-])[C@H](C)S  91 ± 3

---

N=C1CC(=O)NC1=N  0
N=C1CC(=O)N=C1N  2 ± 2
CC(=O)NC(=N)C#N  41 ± 2
N#CC(=N)CC(N)=O  44 ± 2
N=C1CC(O)=NC1=N  66 ± 2
N=C1NC(=O)[C@H]2N[C@@H]12  86 ± 2
N=C(N)C(=N)C=C=O  93 ± 2

---

O=C=CC(=S)NO  0
O=C=C=C(S)NO  96 ± 2
OC(O)=C=C1NS1  102 ± 2
OC#CC(=S)NO  142 ± 2
OC#C/C(S)=N\O  161 ± 2
O=[NH+]C([S-])=C=CO  261 ± 9

---

CCC(=O)C(C)(N)CCl  0
CCC(Cl)OCC(C)=N  53 ± 3
CCC(Cl)(OC)C(C)=N  70 ± 3
CC[C@]1(Cl)OC[C@]1(C)N  74 ± 3